Loss of ketene: 4 computed examples (gas phase, no zero-point energy; products apart, ions in contact; closed-shell steps only; from a machine-learned potential, ±0.6 kcal/mol)

(barrier, reaction energy; kcal/mol)
CC(=O)/[NH+]=C\N | C=C=O.N=C[NH3+] | 57 | +54
CC/C(Br)=C/C(O)C(C)=O | C=C=O.CCC(Br)/C=C/O | 71 | +28
CC[C@H](N)[C@H](N)CC(C)=O | C=C=O.CC[C@H](N)[C@@H](C)N | 94 | +29
C=C(O)CC(O)[SiH2]C | C=C=O.C[SiH2]C(C)O | 95 | +19